Calculated reactions (gas phase, electronic energies; relative to separate molecules; from a machine-learned potential)

From FC1(Br)OCS1
- C=S.O=C(F)Br: barrier 41 ± 1 kcal/mol  (retro-[2+2] cycloaddition)
- C=O.FC(=S)Br: barrier 43 ± 1 kcal/mol  (retro-[2+2] cycloaddition)
- FC(=S)OCBr: barrier 46 ± 1 kcal/mol
- O=C(F)SCBr: barrier 58 ± 1 kcal/mol
- BrC1=[S+][CH-]O1.F: barrier 60 ± 1 kcal/mol  (loss of hydrogen fluoride)
- Br.F[C]OC=S: barrier 83 ± 2 kcal/mol  (loss of hydrogen bromide)

From FC(F)(F)CC=C=COc1ccccc1
- C#C[C@@H](CC(F)(F)F)[C@@H]1C=CC=CC1=O: barrier 44 ± 1 kcal/mol  ([3,3] sigmatropic shift)

From CC=C=CS(C)=O
- C[C-]=C=C[S+](C)O: barrier 40 ± 1 kcal/mol  ([1,5] hydrogen shift)
- C#CCC.C=S=O: barrier 41 ± 1 kcal/mol
- C[CH-]C#C[S+](C)O: barrier 45 ± 1 kcal/mol  ([1,3] hydrogen shift)
- [CH2-][S+](O)C=C=CC: barrier 50 ± 1 kcal/mol  ([1,3] hydrogen shift)
- C=C/[C-]=C\[S+](C)O: barrier 53 ± 1 kcal/mol  ([1,6] hydrogen shift)
- CS/C=C\C(C)=O: barrier 65 ± 1 kcal/mol
- C[S+](O)/C=C1/[CH-]C1: barrier 73 ± 1 kcal/mol

From CSC=C=CCOC(C)=O
- C=C/C(=C\SC)OC(C)=O: barrier 44 ± 1 kcal/mol  ([3,3] sigmatropic shift)
- C=C/C(=C/SC)OC(C)=O: barrier 47 ± 1 kcal/mol  ([3,3] sigmatropic shift)
- C#CCCOC(C)=O.C=S: barrier 47 ± 1 kcal/mol
- C=C=C=CSC.CC(=O)O: barrier 61 ± 1 kcal/mol  (loss of acetic acid)
- CC(=O)OC/C=C(/C)C=S: barrier 74 ± 1 kcal/mol  ([1,3] shift of a group)
- C=C(O)OCC=C=CSC: barrier 77 ± 1 kcal/mol  ([1,3] hydrogen shift)
- C=C=O.CSC=C=CCO: barrier 80 ± 1 kcal/mol  (loss of ketene)

From C=C=C(C)ON(CC)CS
- C=CC(C)=O.CC/N=C/S: barrier 26 ± 1 kcal/mol
- C=CC(C)=O.CC/N=C\S: barrier 31 ± 1 kcal/mol

From COCCC=C=CC(N)=O
- COCCC=C=CC(=N)O: barrier 50 ± 1 kcal/mol  ([1,3] hydrogen shift)
- COCCC=C=C=C(N)O: barrier 65 ± 1 kcal/mol  ([1,3] hydrogen shift)
- C=C=CCCOC.N=C=O: barrier 80 ± 1 kcal/mol  (loss of isocyanic acid)

From CPC=C=S.O=NC1(Cl)C=C1
- CP(C=C=S)[NH+]([O-])C1(Cl)C=C1: barrier 14 ± 1 kcal/mol  (addition)
- C/P=C\C(=S)[C@@H]1C[C@]1(Cl)N=O: barrier 26 ± 1 kcal/mol  (addition)

From CC[C@@]1(N=O)CCO[C@@H]1N
- C=C.NC1OCC/C1=N/O: barrier 48 ± 1 kcal/mol  (loss of ethylene)
- CC/C(CCOC=N)=[NH+]/[O-]: barrier 50 ± 1 kcal/mol
- CCC(C=N)(CCO)N=O: barrier 59 ± 1 kcal/mol
- CC[C@@H]1CCO[C@]1(N)N=O: barrier 89 ± 2 kcal/mol